Isomers, calculated energies in kJ/mol (gas phase, electronic energies; best shapes found; ±2 kJ/mol)

O=CCC/N=C(/F)S  0
O=CCC/N=C(\F)S  4
FC12OCCCN1S2  74
FC(=S)N1CCCO1  116

CC[C@]1(C)BC[C@@H]1C  0
BCC(C)C(=C)CC  3
BCC(C)C1(C)CC1  26